[R]C=O with 2-methoxybutadiene (addition): computed barriers for 5 substituents R (electronic energies, gas phase; relative to separate molecules; lowest routes found; ±0.5 kcal/mol)

R = methyl: C=CC(=C)OC.CC=O → CO/C(C)=C/CC(C)=O

| R | barrier (kcal/mol) | reaction energy (kcal/mol) |
|---|---|---|
| fluoromethyl | 41 | -29 |
| fluoro | 39 | -28 |
| methyl | 41 | -28 |
| H | 38 | -29 |
| hydroxy | 44 | -27 |